Computed barriers and reaction energies (gas phase, electronic energies; reactants and products apart)

O=[C:1]1[O:2]N[CH:3](O)[S:4]1>>O/[CH:3]=[NH+]\[O-:2].O=[C:1]=[S:4]
broken C1-O2, C3-S4
ΔE = 5.7 ± 0.5 kcal/mol; activation energy 23.3 ± 0.5 kcal/mol

O=C1O[NH:1][CH:2]([OH:3])S1>>O=C(O[NH2:1])S[CH:2]=[O:3]
broken N1-C2, O3-H4; formed N1-H4
ΔE = 4.1 ± 0.5 kcal/mol; activation energy 42.1 ± 0.5 kcal/mol

O=C1O[NH:1][CH:2]([OH:3])S1>>O=c1o[n:1][cH:2]s1.[OH2:3]
broken N1-H4, C2-O3; formed O3-H4
ΔE = -1.6 ± 0.5 kcal/mol; activation energy 53.4 ± 0.5 kcal/mol

O=[C:1]1ON[CH:2]([OH:3])[S:4]1>>O=[C:1](ON[CH:2]=[S:4])[OH:3]
broken C1-S4, C2-O3; formed C1-O3
ΔE = -0.8 ± 0.5 kcal/mol; activation energy 63.1 ± 0.5 kcal/mol

* * *

C=C[C@@H:1]1C(=[O:2])C[C@@H:3]1[CH3:4]>>C=C/[CH:1]=C(/C[CH:3]=[CH2:4])[OH:2]
broken C1-C3, C4-H5; formed O2-H5
ΔE = 4.3 ± 0.3 kcal/mol; activation energy 46.2 ± 0.3 kcal/mol

C=C[C@@H:1]1[C:2](=O)[CH2:3][C@@H:4]1C>>C=C/[CH:1]=[CH:4]\C.O=[C:2]=[CH2:3]
broken C1-C2, C3-C4
ΔE = 21.1 ± 0.3 kcal/mol; activation energy 46.8 ± 0.3 kcal/mol

C=C[C@H:1]1[C@@H](C)[CH2:3][C:2]1=O>>C=C[C@@:1]1([CH:2]=O)[C@@H](C)[CH2:3]1
broken C1-H4, C2-C3; formed C1-C3, C2-H4
ΔE = 5.0 ± 0.3 kcal/mol; activation energy 66.1 ± 0.3 kcal/mol

C=C[C@H:1]1[C@@H](C)[CH2:3][C:2]1=O>>C=C[C@H:1]1[C@@H](C)[C@@H:3]1[CH:2]=O
broken C1-C2, C3-H4; formed C1-C3, C2-H4
ΔE = 5.2 ± 0.3 kcal/mol; activation energy 79.8 ± 0.3 kcal/mol

C=C[C@@H]1C(=[O:1])[CH2:2][C@@H]1C>>C=C[C@@H]1C([OH:1])=[CH:2][C@@H]1C
broken C2-H3; formed O1-H3
ΔE = 14.1 ± 0.3 kcal/mol; activation energy 80.6 ± 0.3 kcal/mol

* * *

NCC[N:1]=[N+]=[N-:2].c1c[cH:4][cH:3]cn1>>NCC[N:1]1N=[N:2][C@H:3]2C=NC=C[C@@H:4]12
formed N1-C4, N2-C3
ΔE = 6.4 ± 0.9 kcal/mol; activation energy 32.8 ± 0.8 kcal/mol

* * *

[N-]=[N+:3]=[N:2][CH2:1]C(F)(F)F>>FC(F)(F)[CH:1]=[NH:2].N#[N:3]
broken C1-H4, N2-N3; formed N2-H4
ΔE = -48.0 ± 0.6 kcal/mol; activation energy 40.9 ± 2.1 kcal/mol

FC(F)(F)[CH2:1]N=[N+]=[N-:2]>>FC(F)(F)/[CH:1]=N/N=[NH:2]
broken C1-H3; formed N2-H3
ΔE = 17.9 ± 0.6 kcal/mol; activation energy 65.5 ± 0.6 kcal/mol

FC(F)(F)[CH2:1]N=[N+]=[N-:2]>>FC(F)(F)/[CH:1]=N\N=[NH:2]
broken C1-H3; formed N2-H3
ΔE = 21.8 ± 0.6 kcal/mol; activation energy 68.8 ± 0.6 kcal/mol

[N-]=[N+]=N[CH2:1][C:2](F)(F)[F:3]>>[FH:3].[N-]=[N+]=N[CH:1]=[C:2](F)F
broken C1-H4, C2-F3; formed F3-H4
ΔE = 31.6 ± 0.6 kcal/mol; activation energy 77.8 ± 0.6 kcal/mol

F[C:3](F)(F)[CH2:1]N=[N+]=[N-:2]>>F[C:3](F)(F)/[N:2]=N\N=[CH2:1]
broken C1-C3; formed N2-C3
ΔE = 25.4 ± 0.6 kcal/mol; activation energy 83.7 ± 0.6 kcal/mol

[N-]=[N+]=[N:2][CH2:1][C:3](F)(F)[F:4]>>[N-]=[N+]=[N:2][C:3](F)(F)[CH2:1][F:4]
broken C1-N2, C3-F4; formed C1-F4, N2-C3
ΔE = 8.5 ± 0.6 kcal/mol; activation energy 90.2 ± 0.6 kcal/mol